Lowest calculated barriers found (electronic energies, gas phase)

# C/C(Cl)=C1\[C@H](Cl)[C@]1(N)S
- C/C(Cl)=C(\CCl)C(N)=S: Ea = 30.0 ± 2.2 kcal/mol, ΔE -37.0 ± 0.6 kcal/mol
- CC(Cl)=C=CC(N)(S)Cl: Ea = 32.5 ± 0.7 kcal/mol, ΔE -4.7 ± 0.6 kcal/mol